Lowest calculated barriers found (electronic energies, gas phase; from a machine-learned potential, ±9 kJ/mol)

reaction, barrier, reaction energy (kJ/mol)
CC1SN=C=C1[SiH](C)C>>C[C@H]1S[C@]1(C#N)[SiH](C)C  28  -280
CC1SN=C=C1[SiH](C)C>>C/C=C(\C#[N+][S-])[SiH](C)C  52  -181